Loss of ketene: 12 computed examples (gas phase, no zero-point energy; products apart; closed-shell steps only)

reaction energy, barrier in kcal/mol
C=NCC(C)=O → C=C=O.C=NC: 27.6 ± 0.4, 70.9 ± 0.4
COC/C=N/CC(C)=O → C=C=O.C=NCCOC: 29.5 ± 0.6, 72.6 ± 0.6
CC(=O)OC/N=C/N(C)C → C=C=O.CN(C)/C=N/CO: 40.6 ± 0.7, 75.0 ± 0.7
CC(=O)C/N=C/C1CC1 → C=C=O.C=NCC1CC1: 33.5 ± 0.6, 75.1 ± 0.6
C#C/C=N/COC(C)=O → C#C/C=N/CO.C=C=O: 39.4 ± 0.6, 75.7 ± 0.6
C=CC/C=N\COC(C)=O → C=C=O.C=CC/C=N\CO: 39.3 ± 0.7, 75.8 ± 0.7
CC(=O)OC/N=C/F → C=C=O.OC/N=C/F: 39.2 ± 0.6, 75.9 ± 0.6
CC(=O)C1C=COC=C1 → C1=CCOC=C1.C=C=O: 30.7 ± 0.4, 76.7 ± 0.4
CC(=O)OCCCCOO → C=C=O.OCCCCOO: 40.0 ± 0.4, 77.7 ± 0.4
COP(=O)(OC)OCCCCOC(C)=O → C=C=O.COP(=O)(OC)OCCCCO: 42.0 ± 1.1, 78.9 ± 1.1
CC(=O)CCCCOS(=O)(=O)O → C=C=O.CCCCOS(=O)(=O)O: 31.1 ± 0.8, 97.9 ± 0.8
COCCCCC(=O)N=[N+]=[N-] → C=C=O.COCCCN=[N+]=[N-]: 39.4 ± 0.8, 105.5 ± 2.1